Computed reactions, easiest found (gas phase, no zero-point energy; reactants and products apart; from a machine-learned potential)

{"reactant": "NCC1=C(Br)OCOC1", "reactions_kcal_mol": [{"product": "C=C(CN)C(=O)Br.C=O", "barrier": 34.4, "reaction_energy": 6.8, "error": 0.6, "type": "retro-[4+2] cycloaddition"}, {"product": "Br[C@@H]1OCOC[C@]12CN2", "barrier": 84.8, "reaction_energy": 8.0, "error": 0.6}, {"product": "NC/C(Br)=C1\\COCO1", "barrier": 95.6, "reaction_energy": 1.7, "error": 0.6}]}

* * *

{"reactant": "CC1(C)C=CC1.N=C1OC1O", "reactions_kcal_mol": [{"product": "CC1(C)C=C[C@@H]1N[C@H]1O[C@H]1O", "barrier": 46.0, "reaction_energy": -18.7, "error": 0.8, "type": "addition"}]}

* * *

{"reactant": "C=C=C1ON1C.CC(Cl)=C=NCl", "reactions_kcal_mol": [{"product": "C=C([C@@](C)(Cl)C#N)[C@]1(Cl)ON1C", "barrier": 15.3, "reaction_energy": -97.2, "error": 2.2}]}